Calculated reactions, lowest barriers found (gas phase, no zero-point energy; reactants and products apart; closed-shell steps only; machine-learned potential, ±2 kJ/mol)

N#C/C=C/c1ccc(N)cc1.NO
1. N#CCC(NO)c1ccc(N)cc1; barrier 170 kJ/mol, ΔE = -72 kJ/mol

N#C/C=C\Br.NO
1. Br.N#C/C=C\NO; barrier 90 kJ/mol, ΔE = -35 kJ/mol
2. N=C=CC(Br)ON; barrier 225 kJ/mol, ΔE = +15 kJ/mol